Lowest calculated barriers found (electronic energies, gas phase; reactants and products apart; closed-shell steps only)

**C[C@H]1[SiH2][C@]1(O)C1(C)CC1**
→ C=CC(O)([SiH3])C1(C)CC1: ΔE = -8.0 ± 0.6 kcal/mol, activation energy 44.0 ± 0.6 kcal/mol
**CC1(SC#CBr)CC1**
→ C=C(C)CC(Br)=C=S: ΔE = -25.7 ± 0.6 kcal/mol, activation energy 49.0 ± 0.6 kcal/mol
→ C=C1CC1.S=C=CBr: ΔE = 21.4 ± 0.6 kcal/mol, activation energy 50.3 ± 0.6 kcal/mol
→ CC1=CC1.S=C=CBr: ΔE = 32.8 ± 0.6 kcal/mol, activation energy 55.1 ± 0.6 kcal/mol
→ C[C@]12C[C@H]1[C@@H](Br)[C]S2: ΔE = 1.5 ± 0.6 kcal/mol, activation energy 60.8 ± 0.6 kcal/mol
→ C=C(C)CSC#CBr: ΔE = -6.6 ± 0.6 kcal/mol, activation energy 60.9 ± 2.1 kcal/mol
→ C=CC(C)SC#CBr: ΔE = -5.0 ± 0.6 kcal/mol, activation energy 66.3 ± 0.6 kcal/mol
**CCOCCOC(C)S**
→ CC=S.CCOCCO: ΔE = 14.3 ± 0.6 kcal/mol, activation energy 39.0 ± 0.6 kcal/mol
→ C=COCCOCC.S: ΔE = 22.5 ± 0.6 kcal/mol, activation energy 58.1 ± 0.6 kcal/mol
→ C=CS.CCOCCO: ΔE = 17.0 ± 0.6 kcal/mol, activation energy 71.1 ± 0.6 kcal/mol
→ CC=O.CCOCCS: ΔE = 5.2 ± 0.6 kcal/mol, activation energy 77.1 ± 0.6 kcal/mol
**CC[C@](Cl)(C=O)[C@H](C)N**
→ CC/C(Cl)=C\O.CC=N: ΔE = 29.5 ± 0.6 kcal/mol, activation energy 44.7 ± 0.6 kcal/mol
→ CC[C@@H](C(=O)Cl)[C@H](C)N: ΔE = -8.8 ± 0.6 kcal/mol, activation energy 74.3 ± 2.1 kcal/mol
→ C=CC(Cl)(C=O)CC.N: ΔE = 18.6 ± 0.6 kcal/mol, activation energy 77.8 ± 0.6 kcal/mol
→ C/C=C(/Cl)C(C)N.C=O: ΔE = 32.5 ± 0.6 kcal/mol, activation energy 83.7 ± 0.6 kcal/mol
→ C.CCC(Cl)(C=N)C=O: ΔE = 19.3 ± 0.6 kcal/mol, activation energy 85.2 ± 2.1 kcal/mol
→ CC[C@@]1(Cl)[C@H](C)N[C@H]1O: ΔE = 9.3 ± 0.7 kcal/mol, activation energy 87.2 ± 0.7 kcal/mol
**O=C[SiH3].OC1=C(O)ON1**
→ O=C=C(O)NO.O=C[SiH3]: ΔE = -9.5 ± 0.6 kcal/mol, activation energy 31.5 ± 0.8 kcal/mol
**C/N=C(\CN)C(C)C**
→ C=NC(=C)C(C)C.N: ΔE = 12.1 ± 0.6 kcal/mol, activation energy 59.4 ± 0.6 kcal/mol
→ CNC(CN)=C(C)C: ΔE = 4.2 ± 0.6 kcal/mol, activation energy 66.8 ± 0.6 kcal/mol
→ CN/C(=C/N)C(C)C: ΔE = 1.5 ± 0.6 kcal/mol, activation energy 84.6 ± 0.6 kcal/mol
**OC=C=C(Cl)/N=C\CO**
→ O\C=C/C(Cl)=N\C=C\O: ΔE = -30.3 ± 0.6 kcal/mol, activation energy 24.2 ± 0.6 kcal/mol
→ O/C=C1\C(Cl)=NCC1O: ΔE = -45.2 ± 0.6 kcal/mol, activation energy 54.7 ± 0.7 kcal/mol
**CCC[SiH2]C(N)(O)C=O**
→ CCC[SiH2]O/C=C(\N)O: ΔE = -17.6 ± 0.6 kcal/mol, activation energy 33.9 ± 0.7 kcal/mol
→ CCC[SiH2]C(=O)C=O.N: ΔE = 15.4 ± 0.6 kcal/mol, activation energy 39.9 ± 0.6 kcal/mol
→ CCC[SiH](CO)C(N)=O: ΔE = -18.2 ± 0.6 kcal/mol, activation energy 56.5 ± 0.6 kcal/mol
→ CCC[SiH2]C(=N)C=O.O: ΔE = 12.2 ± 0.6 kcal/mol, activation energy 58.2 ± 0.6 kcal/mol
→ CCC[SiH2]C(N)=O.[C-]#[O+].[H][H]: ΔE = 11.9 ± 0.6 kcal/mol, activation energy 61.8 ± 0.7 kcal/mol
→ CCC/[SiH]=C(\N)C=O.O: ΔE = 24.5 ± 0.6 kcal/mol, activation energy 65.0 ± 0.7 kcal/mol